Lowest calculated barriers found (gas phase, no zero-point energy; reactants and products apart; closed-shell steps only)

Start: CN=C=CON.ONC1CCC1
  C/N=C\C(ON)ONC1CCC1   barrier 47.4 ± 0.8 kcal/mol   energy change -31.7 ± 0.8 kcal/mol

---

Start: PCCC1=NOC1
  C=O.N#CCCP   barrier 38.0 ± 2.1 kcal/mol   energy change -34.5 ± 0.5 kcal/mol
  C=O.N=C=CCP   barrier 68.3 ± 0.5 kcal/mol   energy change -7.7 ± 0.5 kcal/mol